[R][SiH2]Cl with methaniminium (addition): computed barriers against R (electronic energies, gas phase; relative to the pair in contact; lowest routes found; ±0.02 eV)

R = allyl: C=CC[SiH2]Cl.C=[NH2+] → C=CC[SiH](Cl)[NH2+]C

| R | barrier (eV) | reaction energy (eV) |
|---|---|---|
| cyclopropyl | 0.53 | -1.83 |
| methoxy | 0.55 | -1.81 |
| bromo | 0.87 | -1.58 |
| allyl | 0.92 | -1.67 |
| oxiranyl | 0.92 | -1.51 |
| H | 0.95 | -1.55 |